Computed reactions, easiest found (electronic energies, gas phase; products apart; closed-shell steps only; ±3 kJ/mol)

Reactant: C/C(=C\F)C1=C(S)N(C)C1
Product: C=C(/C(S)=N/C)/C(C)=C/F
Barrier: 127 kJ/mol
Reaction energy: -64 kJ/mol

Reactant: C/C(=C\F)C1=C(S)N(C)C1
Product: C/C(=C\F)C1=C([S-])[NH+](C)C1
Barrier: 167 kJ/mol
Reaction energy: 10 kJ/mol

Reactant: CNCC(C)(S)CC(O)(O)S
Product: CNCC(C)(S)CC(=O)O.S
Barrier: 167 kJ/mol
Reaction energy: -4 kJ/mol

Reactant: CNCC(C)(S)CC(O)(O)S
Product: CNCC(C)(S)CC(O)=S.O
Barrier: 185 kJ/mol
Reaction energy: 37 kJ/mol

Reactant: CNCC(C)(S)CC(O)(O)S
Product: CNCC(C)(S)CC(=O)S.O
Barrier: 206 kJ/mol
Reaction energy: 23 kJ/mol

Reactant: CNCC(C)(S)CC(O)(O)S
Product: CNC/C(C)=C\C(O)(O)S.S
Barrier: 300 kJ/mol
Reaction energy: 99 kJ/mol

Reactant: CNCC(C)(S)CC(O)(O)S
Product: C=C(CNC)CC(O)(O)S.S
Barrier: 306 kJ/mol
Reaction energy: 117 kJ/mol

Reactant: CNCC(C)(S)CC(O)(O)S
Product: CC(O)(O)S.CNCC(C)=S
Barrier: 340 kJ/mol
Reaction energy: 96 kJ/mol

Reactant: CNCC(C)(S)CC(O)(O)S
Product: CNCC(C)(C)S.O=C(O)S
Barrier: 361 kJ/mol
Reaction energy: 0 kJ/mol

Reactant: C=C1CCC(C)C(=S)O1
Product: CC1CCC(=O)CC1=S
Barrier: 238 kJ/mol
Reaction energy: -58 kJ/mol

Reactant: C=C1CCC(C)C(=S)O1
Product: C#CCCC(C)C(=O)S
Barrier: 266 kJ/mol
Reaction energy: 77 kJ/mol

Reactant: C=C1CCC(C)C(=S)O1
Product: CC(=O)CCC(C)=C=S
Barrier: 272 kJ/mol
Reaction energy: 35 kJ/mol

Reactant: C=C1CCC(C)C(=S)O1
Product: C=C=CCC(C)C(=O)S
Barrier: 284 kJ/mol
Reaction energy: 74 kJ/mol

Reactant: C=C1CCC(C)C(=S)O1
Product: C#CCCC(C)C(O)=S
Barrier: 298 kJ/mol
Reaction energy: 88 kJ/mol

Reactant: C=C1CCC(C)C(=S)O1
Product: C=C(O)CCC(C)=C=S
Barrier: 305 kJ/mol
Reaction energy: 83 kJ/mol

Reactant: [SiH3]N[C@]12CC[C@H](C1)O2
Product: N=C1CCC(O[SiH3])C1
Barrier: 117 kJ/mol
Reaction energy: -113 kJ/mol

Reactant: [SiH3]N[C@]12CC[C@H](C1)O2
Product: C=C(CCC=O)N[SiH3]
Barrier: 133 kJ/mol
Reaction energy: -34 kJ/mol

Reactant: [SiH3]N[C@]12CC[C@H](C1)O2
Product: C=CCCC(=O)N[SiH3]
Barrier: 179 kJ/mol
Reaction energy: -108 kJ/mol